Ring opening, calculated reaction energy (gas phase, no zero-point energy; machine-learned potential)

(reaction energy; kJ/mol)
C[C@@H]1C(=N)[C@@H]1N=O → C/C=C(\[NH-])C=[N+]=O: 8 ± 9
CO/N=C(\F)O[SiH]1OCNO1 → C=[NH+]O[SiH]([O-])O/C(F)=N/OC: 116 ± 3
OCC1CC=N1 → C=C/N=C\CO: -3 ± 2
SC1CN=C1Cl → C=N/C(Cl)=C/S: -23 ± 2
C/[BH-]=C1\C#[N+]CC1=C=O → C=C(C#[O+])/C(=[BH-]/C)C#N: -154 ± 9
CC1=CNSC1(O)F → CC(/C=[NH+]\[S-])=C(/O)F: 27 ± 3
NC1=C=C(N=O)N=CC1 → C=C/N=C(\C#CN)N=O: -6 ± 9
COC1=CCP1 → C=CC(=P)OC: -8 ± 2